Computed reactions and their energies (gas phase, no zero-point energy; products apart; closed-shell steps only; machine-learned potential)

Reactant: COOCC(=O)OCC(N)=O
Product: CO.NC(=O)COC(=O)C=O
Reaction energy: -43.0 ± 0.8 kcal/mol

Reactant: COOCC(=O)OCC(N)=O
Product: COOCC(=O)OCC(=N)O
Reaction energy: 14.4 ± 0.8 kcal/mol

Reactant: COOCC(=O)OCC(N)=O
Product: COOCC1(O)NC(=O)CO1
Reaction energy: 7.2 ± 0.8 kcal/mol

Reactant: COOCC(=O)OCC(N)=O
Product: COOCC1(O)OCC(=N)O1
Reaction energy: 22.2 ± 0.8 kcal/mol

Reactant: COOCC(=O)OCC(N)=O
Product: COOCC(=O)O/C=C(\N)O
Reaction energy: 27.6 ± 0.8 kcal/mol

Reactant: COOCC(=O)OCC(N)=O
Product: COOCC(=O)OC.N=C=O
Reaction energy: 18.7 ± 0.8 kcal/mol


Reactant: COCOC(=O)CP(=O)(OC)OC
Product: COCO/C(O)=C/P(=O)(OC)OC
Reaction energy: 14.1 ± 0.9 kcal/mol


Reactant: CC(=O)CC(=O)OCCO
Product: CC(=O)CC1(O)OCCO1
Reaction energy: 5.6 ± 0.4 kcal/mol

Reactant: CC(=O)CC(=O)OCCO
Product: C=CO.CC(=O)CC(=O)O
Reaction energy: 14.0 ± 0.4 kcal/mol

Reactant: CC(=O)CC(=O)OCCO
Product: C/C(O)=C/C(=O)OCCO
Reaction energy: -1.3 ± 0.4 kcal/mol

Reactant: CC(=O)CC(=O)OCCO
Product: C=C1CC(O)(OCCO)O1
Reaction energy: 38.0 ± 0.4 kcal/mol

Reactant: CC(=O)CC(=O)OCCO
Product: CC(=O)/C=C(\O)OCCO
Reaction energy: 22.7 ± 0.4 kcal/mol

Reactant: CC(=O)CC(=O)OCCO
Product: C=COC(=O)CC(C)=O.O
Reaction energy: 15.5 ± 0.4 kcal/mol

Reactant: CC(=O)CC(=O)OCCO
Product: C=O.COC(=O)CC(C)=O
Reaction energy: 23.5 ± 0.4 kcal/mol


Reactant: COC(=O)CS(C)(=O)=O
Product: COC(=O)C=S(C)(=O)O
Reaction energy: 33.5 ± 0.6 kcal/mol

Reactant: COC(=O)CS(C)(=O)=O
Product: CO/C(O)=C/S(C)(=O)=O
Reaction energy: 15.2 ± 0.6 kcal/mol

Reactant: COC(=O)CS(C)(=O)=O
Product: C=S(=O)(O)CC(=O)OC
Reaction energy: 44.3 ± 0.6 kcal/mol

Reactant: COC(=O)CS(C)(=O)=O
Product: C=S(C)(=O)OC(=O)OC
Reaction energy: 45.8 ± 0.6 kcal/mol

Reactant: COC(=O)CS(C)(=O)=O
Product: C=S1(=O)CC(O)(OC)O1
Reaction energy: 66.8 ± 0.6 kcal/mol


Reactant: COP(=O)(CC(=O)OC[N+](=O)[O-])OC
Product: COP(=O)(CC(=O)OCON=O)OC
Reaction energy: -1.9 ± 1.0 kcal/mol


Reactant: NCCC(=O)OCCC(=O)O
Product: C=CC(=O)O.NCCC(=O)O
Reaction energy: 15.0 ± 0.8 kcal/mol

Reactant: NCCC(=O)OCCC(=O)O
Product: CCOC(=O)CCN.O=C=O
Reaction energy: -5.8 ± 0.8 kcal/mol

Reactant: NCCC(=O)OCCC(=O)O
Product: NCC=C=O.O=C(O)CCO
Reaction energy: 40.2 ± 0.8 kcal/mol

Reactant: NCCC(=O)OCCC(=O)O
Product: C=N.CC(=O)OCCC(=O)O
Reaction energy: 22.6 ± 0.8 kcal/mol

Reactant: NCCC(=O)OCCC(=O)O
Product: NCCC(=O)OCC(=O)CO
Reaction energy: 23.1 ± 0.8 kcal/mol